Lowest calculated barriers found (gas phase, electronic energies; products apart; closed-shell steps only; from a machine-learned potential)

From O=C1CC(c2ccc(F)cc2)N1
→ C=Cc1ccc(F)cc1.N=C=O: energy change 9.3 ± 0.8 kcal/mol, Ea = 45.2 ± 0.8 kcal/mol  (retro-[2+2] cycloaddition)
→ C=C=O.N=Cc1ccc(F)cc1: energy change 31.3 ± 0.8 kcal/mol, Ea = 52.1 ± 0.8 kcal/mol  (retro-[2+2] cycloaddition)
→ OC1=NC(c2ccc(F)cc2)C1: energy change 15.5 ± 0.8 kcal/mol, Ea = 63.4 ± 0.8 kcal/mol  ([1,3] hydrogen shift)
→ CC(N=C=O)c1ccc(F)cc1: energy change -7.3 ± 0.8 kcal/mol, Ea = 100.2 ± 0.8 kcal/mol


From CC(C)C1CC(=O)N1
→ C=CC(C)C.N=C=O: energy change 12.7 ± 0.6 kcal/mol, Ea = 49.9 ± 0.6 kcal/mol  (retro-[2+2] cycloaddition)
→ C=C=O.CC(C)C=N: energy change 35.2 ± 0.6 kcal/mol, Ea = 56.0 ± 0.6 kcal/mol  (retro-[2+2] cycloaddition)
→ CC(C)C1CC(O)=N1: energy change 15.4 ± 0.6 kcal/mol, Ea = 62.9 ± 0.6 kcal/mol  ([1,3] hydrogen shift)
→ C[C@@H]1CC(=O)N[C@H]1C: energy change -19.9 ± 0.6 kcal/mol, Ea = 79.1 ± 0.6 kcal/mol
→ CC(C)C1C=C(O)N1: energy change 32.0 ± 0.6 kcal/mol, Ea = 88.0 ± 0.6 kcal/mol  ([1,3] hydrogen shift)
→ CC(C)C(C)N=C=O: energy change -7.9 ± 0.6 kcal/mol, Ea = 98.9 ± 0.6 kcal/mol


From CC(C)(C)C1CNC1=O
→ C=[NH+]/C([O-])=C/C(C)(C)C: energy change 36.5 ± 0.6 kcal/mol, Ea = 53.1 ± 0.6 kcal/mol  (ring opening)
→ C=CC(C)(C)C.N=C=O: energy change 11.4 ± 0.6 kcal/mol, Ea = 54.9 ± 0.6 kcal/mol  (retro-[2+2] cycloaddition)
→ CC(C)(C)C1CN=C1O: energy change 16.1 ± 0.6 kcal/mol, Ea = 63.2 ± 0.6 kcal/mol  ([1,3] hydrogen shift)
→ C=C(C)C.OC1=CCN1: energy change 57.6 ± 0.6 kcal/mol, Ea = 78.6 ± 0.6 kcal/mol
→ CC(C)(C)C(=C=O)CN: energy change 18.8 ± 0.6 kcal/mol, Ea = 82.2 ± 0.6 kcal/mol
→ CC1(C)CC1CNC=O: energy change 9.9 ± 0.6 kcal/mol, Ea = 92.4 ± 2.1 kcal/mol
→ CC(C)(C)CCN=C=O: energy change -5.3 ± 0.6 kcal/mol, Ea = 95.2 ± 0.6 kcal/mol


From N#Cc1ccc([C@@H]2NC(=O)[C@H]2Br)cc1
→ N#Cc1ccc(/C=C/Br)cc1.N=C=O: energy change 7.7 ± 1.0 kcal/mol, Ea = 51.1 ± 1.0 kcal/mol  (retro-[2+2] cycloaddition)
→ N#Cc1ccc(C=N)cc1.O=C=CBr: energy change 38.4 ± 1.0 kcal/mol, Ea = 60.1 ± 1.0 kcal/mol  (retro-[2+2] cycloaddition)
→ N#Cc1ccc([C@@H]2N=C(O)[C@H]2Br)cc1: energy change 13.9 ± 1.0 kcal/mol, Ea = 63.9 ± 1.0 kcal/mol  ([1,3] hydrogen shift)
→ N#Cc1ccc(C(N)C(Br)=C=O)cc1: energy change 20.2 ± 1.0 kcal/mol, Ea = 81.0 ± 1.0 kcal/mol
→ N#Cc1ccc([C@H]2[C@H](Br)N2C=O)cc1: energy change 22.2 ± 1.0 kcal/mol, Ea = 98.4 ± 2.2 kcal/mol
→ N#Cc1ccc(C(CBr)N=C=O)cc1: energy change -9.1 ± 1.0 kcal/mol, Ea = 99.8 ± 1.0 kcal/mol


From O=C1NCC1c1ccncc1
→ C=N.O=C=Cc1ccncc1: energy change 35.5 ± 0.8 kcal/mol, Ea = 60.4 ± 2.2 kcal/mol  (retro-[2+2] cycloaddition)
→ C=Cc1ccncc1.N=C=O: energy change 7.5 ± 0.8 kcal/mol, Ea = 62.2 ± 0.8 kcal/mol  (retro-[2+2] cycloaddition)
→ OC1=NCC1c1ccncc1: energy change 15.7 ± 0.8 kcal/mol, Ea = 64.1 ± 0.8 kcal/mol  ([1,3] hydrogen shift)
→ O=C=NCCc1ccncc1: energy change -7.8 ± 0.8 kcal/mol, Ea = 96.5 ± 0.8 kcal/mol
→ O=CN1CC1c1ccncc1: energy change 19.9 ± 0.8 kcal/mol, Ea = 96.9 ± 0.8 kcal/mol


From COC[C@@H]1NC(=O)[C@@H]1C(N)=O
→ COCC=N.NC(=O)C=C=O: energy change 37.9 ± 0.8 kcal/mol, Ea = 59.5 ± 0.8 kcal/mol  (retro-[2+2] cycloaddition)
→ COC[C@@H]1N=C(O)[C@@H]1C(N)=O: energy change 18.5 ± 0.8 kcal/mol, Ea = 65.4 ± 0.8 kcal/mol  ([1,3] hydrogen shift)
→ COCC1CC(=O)N1.N=C=O: energy change 19.7 ± 0.8 kcal/mol, Ea = 92.1 ± 0.8 kcal/mol  (loss of isocyanic acid)